Loss of hydrogen chloride, calculated barrier and reaction energy (electronic energies, gas phase; products apart; closed-shell steps only; machine-learned potential)

barrier, reaction energy in kcal/mol
- CC[C@@](F)(Cl)[C@@H](C)CF → CC/C(F)=C(\C)CF.Cl: 53.7 ± 0.6, +20.0 ± 0.6
- CC(Cl)C1=NCC(=N)C1 → C/C=C1\CC(=N)C=N1.Cl: 63.5 ± 0.6, +14.7 ± 0.6
- CN(Cl)CSC(Cl)(Br)[SiH2]O → CN1CS[C@@](Cl)(Br)[Si@@H]1O.Cl: 54.2 ± 2.1, -45.5 ± 0.7
- C[C@@]1(Cl)CNO[C@@H]1S → CC1=C(S)ONC1.Cl: 64.5 ± 0.6, +15.3 ± 0.6
- CCC(O)(Cl)N1CC1 → CCC(=O)N1CC1.Cl: 12.2 ± 0.6, +3.0 ± 0.6
- C/C=C(/Cl)C=C(C)C → C=C(C)C=C=CC.Cl: 52.4 ± 0.6, +29.1 ± 0.6
- C/C(S)=C1\COC1CCl → C=C1OC/C1=C(\C)S.Cl: 64.7 ± 0.7, +12.1 ± 0.6